[R]CSSCC(F)F: calculated barriers against R (gas phase, electronic energies; products apart; closed-shell steps only; lowest routes found; ±0.03 eV)

R = propargyl: C#CCCSSCC(F)F → C#CCCS.FC(F)C=S

R,barrier relative to R = H / eV,reaction energy / eV
methylthio,+0.11,+1.43
dimethylamino,+0.03,+1.42
methoxy,+0.10,+1.38
propargyl,+0.08,+1.42
H,0.00,+1.43
(R = H: 2.95 eV)